Calculated reactions (gas phase, no zero-point energy)

reaction, barrier (kJ/mol)
C/C(O)=C(\Cl)C1CO1>>CC(=O)/C(Cl)=C\CO,84 ± 2
C/C(O)=C(\Cl)C1CO1>>CC(O)/C(Cl)=C\C=O,253 ± 9